Computed reactions, easiest found (gas phase, electronic energies; reactants and products apart; closed-shell steps only; from a machine-learned potential)

Reactions of C1=CCC=C1.COOC

| product | reaction energy (kcal/mol) | barrier (kcal/mol) |
|---|---|---|
| C=O.COC1C=CCC1 | -55.7 ± 0.4 | 28.5 ± 0.4 |
| COOCC1C=CCC1 | -21.2 ± 0.4 | 55.2 ± 0.4 |

Reactions of C=[N+]=[N-].COOCC(=O)O

| product | reaction energy (kcal/mol) | barrier (kcal/mol) |
|---|---|---|
| COOCC(=O)OC.N#N | -59.1 ± 0.7 | 18.9 ± 0.7 |
| COOCC(=O)OCN=N | -6.5 ± 0.7 | 30.4 ± 0.7 |
| C=NNOC.O=CC(=O)O | -29.0 ± 0.7 | 43.8 ± 2.1 |

Reactions of C=[N+]=[N-].COOCO

| product | reaction energy (kcal/mol) | barrier (kcal/mol) |
|---|---|---|
| C/N=N\OC.O=CO | -61.6 ± 0.6 | 28.7 ± 0.6 |

Reactions of CBC.COOC

| product | reaction energy (kcal/mol) | barrier (kcal/mol) |
|---|---|---|
| C.CBCOOC | -2.4 ± 0.5 | 37.3 ± 0.5 |

Reactions of CBC.COOCC(C)C

| product | reaction energy (kcal/mol) | barrier (kcal/mol) |
|---|---|---|
| C.C[BH-]1C(C(C)C)O[O+]1C | -2.8 ± 0.7 | 38.9 ± 0.7 |

Reactions of CCO.COOCCO

| product | reaction energy (kcal/mol) | barrier (kcal/mol) |
|---|---|---|
| COC(C)O.OCCO | -64.7 ± 0.4 | 44.4 ± 2.0 |